Computed barriers for different R in [R]CC(=O)Cl with phosphaethene (gas phase, electronic energies; reactants and products apart; lowest routes found; machine-learned potential, ±0.6 kcal/mol)

R = cyclopropyl: C=P.O=C(Cl)CC1CC1 → C=PCl.O=CCC1CC1

R,barrier / kcal/mol,reaction energy / kcal/mol
oxiranyl,35,-11
methoxy,36,-11
isopropyl,36,-10
methyl,36,-11
cyclopropyl,36,-10
acetyl,37,-12
2-hydroxyethyl,38,-11
fluoro,38,-12
trifluoromethoxy,38,-13
methylsulfonyl,38,-14
bromo,38,-13
allyl,39,-11
trifluoromethyl,40,-13
ethynyl,41,-13